Calculated reaction energies (gas phase, no zero-point energy; products apart; closed-shell steps only; from a machine-learned potential)

reaction, reaction energy (kJ/mol)
CN=C=C1OC=C=CS1 -> C#CC1SC(=O)/C1=N\C | -198 ± 3
CN=C=C1OC=C=CS1 -> CN=C=C=[S+]C=C=C[O-] | 114 ± 9
COCC(F)N=C=C=O -> O=C1C=NC(F)COC1 | -178 ± 3
COCC(F)N=C=C=O -> COC/C(F)=[NH+]/C#C[O-] | 28 ± 3
COCC(F)N=C=C=O -> CC1=NC(F)COC1=O | -295 ± 3
COCC(F)N=C=C=O -> C.O=C=C=NC(F)C=O | 17 ± 3
[BH3-][N+]#CCc1cccs1 -> [C-]#[N+][BH2-][S+]1CC=CC1=C | 6 ± 3
[BH3-][N+]#CCc1cccs1 -> [BH3-]/N=C/C=C1\C=CC=[S+]1 | 229 ± 9
[BH3-][N+]#CCc1cccs1 -> [BH3-]/N=C\C=C1/C=CC=[S+]1 | 230 ± 9
C[C@@H]1C[C@@H](F)OCC1=S -> CC1C=COCC1=S.F | 78 ± 3
C[C@@H]1C[C@@H](F)OCC1=S -> C[C@@H]1C[C@@H](F)OC=C1S | 4 ± 3
C[C@@H]1C[C@@H](F)OCC1=S -> C=C(S)C(C)CC(=O)F | -33 ± 3
C[C@@H]1C[C@@H](F)OCC1=S -> C/C=C/C(F)OCC=S | 109 ± 3
C[C@@H]1C[C@@H](F)OCC1=S -> CC(/C=C\F)C(=S)CO | 79 ± 3
C[C@@H]1C[C@@H](F)OCC1=S -> CC(/C=C/F)C(=S)CO | 88 ± 3